Lowest calculated barriers found (electronic energies, gas phase; products apart)

Reactant: O=C(Br)C1=C(P)BCC=C1O
Product: O=C(Br)C1=C(P)[BH2-]C=CC1=[OH+]
Barrier: 16.2 ± 0.8 kcal/mol
Reaction energy: 13.1 ± 0.8 kcal/mol

Reactant: O=C(Br)C1=C(P)BCC=C1O
Product: OC1=CCBC(=P)/C1=C(\O)Br
Barrier: 29.6 ± 0.8 kcal/mol
Reaction energy: 18.6 ± 0.8 kcal/mol

Reactant: O=C(Br)C1=C(P)BCC=C1O
Product: O=C(Br)C1=C(P)[BH-]=CCC1=[OH+]
Barrier: 30.4 ± 0.8 kcal/mol
Reaction energy: 15.1 ± 0.8 kcal/mol

Reactant: O=C(Br)C1=C(P)BCC=C1O
Product: O=C(Br)[C@@]12P[C@@H]1BCC=C2O
Barrier: 45.9 ± 2.2 kcal/mol
Reaction energy: -5.4 ± 0.8 kcal/mol

Reactant: O=C(Br)C1=C(P)BCC=C1O
Product: O=CC1=C(PBr)BCC=C1O
Barrier: 48.6 ± 0.8 kcal/mol
Reaction energy: -10.5 ± 0.8 kcal/mol

* * *

Reactant: C=C=C1CCC(=C)C1=C=O
Product: C#CC1=C(C=O)C(=C)CC1
Barrier: 44.3 ± 0.4 kcal/mol
Reaction energy: -5.4 ± 0.4 kcal/mol

* * *

Reactant: CCCC([SiH3])/C(N)=C/[SiH3]
Product: CCCC([SiH2-])C(=[NH2+])C[SiH3]
Barrier: 53.5 ± 0.6 kcal/mol
Reaction energy: 29.5 ± 0.7 kcal/mol

Reactant: CCCC([SiH3])/C(N)=C/[SiH3]
Product: CCCC([SiH3])C(=N)C[SiH3]
Barrier: 57.8 ± 0.6 kcal/mol
Reaction energy: -0.4 ± 0.6 kcal/mol

Reactant: CCCC([SiH3])/C(N)=C/[SiH3]
Product: C=CC.N/C(=C\[SiH3])C[SiH3]
Barrier: 58.0 ± 0.6 kcal/mol
Reaction energy: 22.3 ± 0.6 kcal/mol

Reactant: CCCC([SiH3])/C(N)=C/[SiH3]
Product: CCCC([SiH3])C(=[NH2+])C[SiH2-]
Barrier: 64.2 ± 0.7 kcal/mol
Reaction energy: 30.2 ± 0.6 kcal/mol

Reactant: CCCC([SiH3])/C(N)=C/[SiH3]
Product: CCCC[SiH3].N=C=C[SiH3]
Barrier: 98.5 ± 0.7 kcal/mol
Reaction energy: 26.6 ± 0.6 kcal/mol

* * *

Reactant: O=C=CC(=O)S
Product: O=C1C=C(S)O1
Barrier: 20.7 ± 0.4 kcal/mol
Reaction energy: 20.1 ± 0.4 kcal/mol

Reactant: O=C=CC(=O)S
Product: O=C=CC(O)=S
Barrier: 29.8 ± 0.4 kcal/mol
Reaction energy: 0.5 ± 0.4 kcal/mol

Reactant: O=C=CC(=O)S
Product: C=C=O.O=C=S
Barrier: 44.2 ± 0.5 kcal/mol
Reaction energy: -3.7 ± 0.4 kcal/mol

Reactant: O=C=CC(=O)S
Product: C#CO.O=C=S
Barrier: 54.4 ± 0.5 kcal/mol
Reaction energy: 29.9 ± 0.4 kcal/mol

Reactant: O=C=CC(=O)S
Product: O=C/C=C1/OS1
Barrier: 65.1 ± 2.1 kcal/mol
Reaction energy: 48.2 ± 0.4 kcal/mol